[R]CO with cyanomethanide (hydrogen transfer between molecules): calculated barriers for 5 substituents R (gas phase, no zero-point energy; relative to the pair in contact; products in contact; lowest routes found; ±0.6 kcal/mol)

R = trimethylsilyl: C[Si](C)(C)CO.[CH2-]C#N → CC#N.C[Si](C)(C)[CH-]O

| R | barrier (kcal/mol) | reaction energy (kcal/mol) |
|---|---|---|
| methylsulfonyl | 12.4 | 3.1 |
| 4-cyanophenyl | 16.4 | -1.1 |
| cyano | 22.6 | 17.5 |
| trimethylsilyl | 30.9 | 28.8 |
| hydroxymethyl | 39.6 | 36.5 |